Calculated reaction path (gas phase, no zero-point energy; from a machine-learned potential, ±0.6 kcal/mol)

C#CCc1cc(S(C)=O)on1 → C#CC1N/C1=C\C(=O)S(C)=O

Start (Å)
C 0.765 0.073 -0.378
C 0.664 0.785 0.765
O -0.266 1.747 0.668
N -0.832 1.669 -0.611
C -0.216 0.685 -1.212
S 1.617 0.668 2.265
C 0.238 0.123 3.283
O 2.512 -0.488 2.069
C -0.584 0.344 -2.624
C -0.991 -1.054 -2.761
C -1.316 -2.209 -2.854
H 1.422 -0.752 -0.582
H -0.105 -0.835 2.901
H -0.547 0.875 3.240
H 0.619 0.025 4.296
H -1.389 1.006 -2.938
H 0.272 0.534 -3.274
H -1.612 -3.225 -2.944

Saddle point (Å), 62.5 kcal/mol above the start
C 0.799 0.355 -0.290
C 0.602 1.110 0.903
O -0.216 1.997 1.073
N -1.086 1.459 -1.501
C -0.087 0.666 -1.269
S 1.716 0.643 2.304
C 0.343 -0.027 3.261
O 2.550 -0.503 1.866
C -0.474 0.188 -2.641
C -1.069 -1.117 -2.699
C -1.556 -2.218 -2.719
H 1.535 -0.424 -0.375
H -0.082 -0.862 2.707
H -0.388 0.763 3.413
H 0.753 -0.368 4.208
H -1.347 1.006 -2.799
H 0.238 0.494 -3.400
H -1.979 -3.192 -2.734

Product (Å), +13.8 kcal/mol from the start
C 0.811 0.184 -0.254
C 0.575 1.098 0.852
O -0.264 1.965 0.918
N -1.213 0.782 -1.693
C -0.061 0.198 -1.263
S 1.745 0.891 2.278
C 0.435 0.313 3.373
O 2.629 -0.263 1.986
C -0.493 -0.160 -2.612
C -1.165 -1.396 -2.918
C -1.702 -2.441 -3.180
H 1.647 -0.496 -0.216
H 0.054 -0.629 2.986
H -0.341 1.073 3.416
H 0.887 0.165 4.351
H -1.202 1.774 -1.893
H 0.089 0.271 -3.419
H -2.182 -3.362 -3.404

Changing bonds at start, saddle and product (Å; atoms numbered as listed): O3-N4 1.40, 2.77, 3.02; C9-H16 1.09, 1.21, 2.18; N4-C9 2.42, 1.81, 1.50; N4-H16 2.48, 1.40, 1.01


C=C1SCNNS1 → CC(=S)SCN=N

Start (Å)
C -2.026 -0.348 -1.253
C -1.119 0.062 -0.359
S -0.830 -0.816 1.146
C 0.871 -0.212 1.478
N 1.659 -0.109 0.274
N 1.407 1.143 -0.372
S -0.293 1.609 -0.508
H -2.220 0.237 -2.139
H -2.602 -1.250 -1.089
H 0.843 0.763 1.959
H 1.305 -0.945 2.152
H 1.379 -0.872 -0.340
H 1.766 1.035 -1.314

Saddle point (Å), 30.1 kcal/mol above the start
C -1.042 -0.570 -1.104
C -1.354 0.387 -0.106
S -1.197 -0.280 1.505
C 0.728 -0.295 1.348
N 1.208 -0.103 0.011
N 1.168 1.183 -0.302
S -0.706 1.943 -0.290
H -1.014 -0.229 -2.135
H -1.404 -1.580 -0.948
H 1.052 0.529 1.974
H 1.043 -1.264 1.715
H 0.214 -0.679 -0.752
H 1.445 1.260 -1.280

Product (Å), -12.3 kcal/mol from the start
C -2.097 -0.700 -1.281
C -1.031 0.045 -0.523
S -0.244 -1.016 0.618
C 1.011 0.025 1.361
N 2.210 0.069 0.514
N 2.653 1.226 0.426
S -0.688 1.616 -0.759
H -2.638 -0.013 -1.924
H -2.790 -1.179 -0.587
H 0.618 1.023 1.555
H 1.285 -0.480 2.287
H -1.641 -1.483 -1.887
H 3.491 1.168 -0.165

Bond lengths, start to saddle to product (Å; atoms in order): N5-H12 1.02, 1.38, 4.80; N6-S7 1.77, 2.02, 3.57; C1-H12 3.56, 1.31, 1.09